Addition, calculated (electronic energies, gas phase; relative to separate molecules)

reaction energy, barrier in kcal/mol
C[Si@@]12C[C@@H]1N2.O=C=CC(F)=S>>C[Si]12CC1[NH+]2C(=O)/C=C(\F)[S-]  -10 ± 1  -1 ± 1
CBCSC.NBC#CF>>CSCB(C)/C(BN)=C/F  -61 ± 1  1 ± 1
CCCC(=S)S.O=C(Br)C1=CN1>>CCC/C(S)=[S+]/C1N/C1=C(\[O-])Br  -6 ± 2  4 ± 1
CC=C=CN=O.CCC[SiH3]>>C/C=C\C=N/O[SiH2]CCC  -80 ± 1  17 ± 1
C#C[C@@]12O[C@@H]1P2.COC#CNN>>C=C(C(=C=NN)OC)[C@@]12O[C@@H]1P2  -64 ± 1  20 ± 1
C=C1NN(C)S1.C=C=C=NC=S>>C=C(/C=N/C=S)CC1=NN(C)S1  -69 ± 1  23 ± 1
O=C=C1CC1F.S[C@@]12CC[C@@H]1C2>>O=C(S[C@@]12CC[C@@H]1C2)[C@@H]1C[C@H]1F  -47 ± 1  27 ± 1
C#CCSC.N=C=CNN>>C=C(CSC)C(=N)/C=N\N  -68 ± 1  27 ± 1
C#CC1CC1=C.FC(F)=S>>C=C1CC1=C=CC(F)(F)S  -14 ± 1  31 ± 2
C=C(N)[SiH2]Br.N=C/C(N)=C\Cl>>N=C(CC(N)/C(N)=C\Cl)[SiH2]Br  -18 ± 1  32 ± 1
C#CC1CC1=C.FC(F)=S>>C=C1CC1=C=CSC(F)F  -10 ± 1  37 ± 1
C=COSO.NC1=CPCC1>>NC1=CCPC1CCOSO  -23 ± 1  39 ± 1
C#CNOCO.CSCCC=O>>C#CNOCOC(O)CCSC  -12 ± 1  40 ± 1
CCC#CPN.N=C1CNC1>>CCC#CP(N)NC1CNC1  -30 ± 1  42 ± 2
C=COC(F)=S.N#CC1CSC1>>FC(=S)OCCN=C=C1CSC1  6 ± 1  53 ± 1